Computed reactions, easiest found (electronic energies, gas phase; from a machine-learned potential, ±0.6 kcal/mol)

reaction, reaction energy, barrier (kcal/mol)
CC(=S)[C@@H]1[C@H](C)[C@@H]1N -> CCC(N)C1=C(C)S1 | 16.6 | 54.2
CC(=S)[C@@H]1[C@H](C)[C@@H]1N -> C/C(S)=C1/[C@@H](N)[C@H]1C | 10.0 | 58.3